Calculated reactions, lowest barriers found (gas phase, no zero-point energy; relative to separate molecules; products apart, ions in contact; closed-shell steps only; ±0.6 kcal/mol)

From C=C[C@@H](C)[C@H](CC)CNC
1. CC[C@@H]1CN(C)[C@H](C)[C@H]1C; barrier 46.5 kcal/mol, ΔE = -20.6 kcal/mol
2. CC[C@@H]1CN(C)[C@@H](C)[C@H]1C; barrier 50.2 kcal/mol, ΔE = -19.5 kcal/mol
3. C=CC(C)CCC.C=NC; barrier 103.4 kcal/mol, ΔE = 16.6 kcal/mol

From C=C(C(=N)F)/C(N=N)=N/C
1. C=N/C(=N\N)C(=C)C(=N)F; barrier 21.7 kcal/mol, ΔE = -12.6 kcal/mol

From CN(S)COC(=N)S
1. CN(S)COC(N)=S; barrier 38.9 kcal/mol, ΔE = -8.4 kcal/mol
2. CN(S)CO.N=C=S; barrier 46.0 kcal/mol, ΔE = 6.4 kcal/mol
3. CN(S)CO.N#CS; barrier 65.5 kcal/mol, ΔE = 14.8 kcal/mol

From CC(C)(C)O[P+](O)(O)OCB(O)O
1. C.CC(C)=[O+]P(=O)(O)OCB(O)O; barrier 64.8 kcal/mol, ΔE = 34.9 kcal/mol

From C=C1CN=C1C.O[C@@H]1C(=S)[C@@H]1F
1. CC1=NC[C@]1(C)SC1=C(F)[C@@H]1O; barrier 34.1 kcal/mol, ΔE = -22.4 kcal/mol
2. C=CC/N=C(/C)O[C@@H]1C(=S)[C@@H]1F; barrier 64.0 kcal/mol, ΔE = -22.5 kcal/mol

From CC1=NC1C(=O)O
1. CC1=CN1.O=C=O; barrier 46.9 kcal/mol, ΔE = 32.6 kcal/mol
2. CC#[N+]/C=C(\[O-])O; barrier 50.1 kcal/mol, ΔE = 9.6 kcal/mol
3. CC#[N+]/C=C(/[O-])O; barrier 55.6 kcal/mol, ΔE = 10.2 kcal/mol
4. [C-]#[N+]C(C)C(=O)O; barrier 74.0 kcal/mol, ΔE = -9.2 kcal/mol
5. CC1=NCC(=O)O1; barrier 74.4 kcal/mol, ΔE = -31.3 kcal/mol